Lowest calculated barriers found (gas phase, electronic energies; products apart; ±2 kJ/mol)

Reactions of CCCC(Cl)CN

| product | barrier (kJ/mol) | reaction energy (kJ/mol) | kind |
|---|---|---|---|
| CC/C=C\CN.Cl | 227 | 93 | loss of hydrogen chloride |
| CC/C=C/CN.Cl | 232 | 86 | loss of hydrogen chloride |
| CCC/C=C\N.Cl | 239 | 68 | loss of hydrogen chloride |
| CCC[C-](Cl)C[NH3+] | 284 | 270 | [1,3] hydrogen shift |
| CCC(CN)CCl | 302 | 12 |  |
| C=N.CCCCCl | 454 | 103 |  |